Lowest calculated barriers found (electronic energies, gas phase; products apart; from a machine-learned potential, ±0.02 eV)

# O=C(CO)/C(Cl)=C/O

| product | barrier (eV) | reaction energy (eV) |
|---|---|---|
| O/C=C(\Cl)C1(O)CO1 | 2.38 | 1.05 |
| O=C/C(O)=C(/Cl)CO | 2.68 | 0.30 |
| O=C1CO[C@@H](O)[C@@H]1Cl | 2.84 | -0.18 |
| O/C=C(Cl)/C(O)=C\O | 3.24 | 0.67 |
| O=C/C(Cl)=C(/O)CO | 3.34 | 0.20 |
| C=O.O=C/C(Cl)=C/O | 4.41 | 1.08 |